Calculated reactions, lowest barriers found (gas phase, electronic energies; reactants and products apart; machine-learned potential)

Reactions of C[C@]1(N)C[C@H]1[C@@H](N)F

| product | barrier (kcal/mol) | reaction energy (kcal/mol) | kind |
|---|---|---|---|
| C[C@]1(N)C[C@H]1C=N.F | 45.0 ± 0.6 | 15.7 ± 0.6 | loss of hydrogen fluoride |
| CC(=N)CCC(N)F | 60.5 ± 2.1 | -13.7 ± 0.6 |  |
| C=C(N)[C@@H](C)[C@@H](N)F | 69.8 ± 2.1 | -9.2 ± 0.6 |  |
| C[C@]1([NH3+])[CH-][C@H]1[C@@H](N)F | 71.4 ± 0.6 | 60.2 ± 0.6 | [1,3] hydrogen shift |
| C=C1C[C@H]1[C@@H](N)F.N | 76.5 ± 0.6 | 30.0 ± 0.6 | loss of ammonia |
| C[C@]1(N)C[C-]1[C@@H]([NH3+])F | 79.9 ± 0.6 | 72.3 ± 0.6 | [1,3] hydrogen shift |

* * *

Reactions of C=C1BNC1.NCB(S)CN

| product | barrier (kcal/mol) | reaction energy (kcal/mol) | kind |
|---|---|---|---|
| NCB(S)CNCC1BNC1 | 50.9 ± 0.8 | -17.0 ± 0.8 | addition |

* * *

Reactions of C=C=C1OC(=O)C1(C)F

| product | barrier (kcal/mol) | reaction energy (kcal/mol) | kind |
|---|---|---|---|
| C=C=C=C(C)F.O=C=O | 46.8 ± 0.7 | -13.0 ± 0.7 | retro-[2+2] cycloaddition |
| C=C=C=O.CC(F)=C=O | 56.4 ± 0.6 | 42.5 ± 0.6 | retro-[2+2] cycloaddition |
| C=C(F)C(=O)OC#CC | 61.6 ± 0.6 | 10.8 ± 0.6 |  |
| C=C=C1OC(=O)C1=C.F | 66.2 ± 0.6 | 12.3 ± 0.6 | loss of hydrogen fluoride |
| C=C(F)C1=C(C)C(=O)O1 | 73.0 ± 0.6 | -11.9 ± 0.6 | [1,3] shift of a group |